Reactions found by calculation (gas phase, electronic energies; products in contact; ±0.5 kcal/mol)

N[C@H](P)[C@@:1]1([SH:2])C=C[NH:3]1>>NC(P)[C:1](/C=C\[NH2:3])=[S:2]
broken C1–N3, S2–H4; formed N3–H4
barrier 25 kcal/mol; ΔE -33 kcal/mol

N[C@H](P)[C@]1([SH:1])NC=[CH:2]1>>N[C@H](P)[C@]1([S-:1])[NH+]=C[CH2:2]1
broken S1–H3; formed C2–H3
barrier 37 kcal/mol; ΔE 9 kcal/mol


C/C=C(\OC1=[CH:1][NH:2]1)[S:3]C>>C/C=C1\OC([NH-:2])=[CH:1][S+:3]1C
broken C1–N2; formed C1–S3
barrier 7 kcal/mol; ΔE -42 kcal/mol

CS/C(=[CH:1]/C)[O:2][C:3]1=[CH:4][NH:5]1>>CSC([CH:1](C)[NH:5][C:3]#[CH:4])=[O:2]
broken O2–C3, C4–N5; formed C1–N5
barrier 30 kcal/mol; ΔE -61 kcal/mol


CC(O)(CCC(=O)[CH3:2])[O-:1]>>CC(O)(CCC([O-])=[CH2:2])[OH:1]
broken C2–H3; formed O1–H3
barrier 9 kcal/mol; ΔE -8 kcal/mol

CC(=O)[CH2:2]CC(C)(O)[O-:1]>>C/C([O-])=[CH:2]/CC(C)(O)[OH:1]
broken C2–H3; formed O1–H3
barrier 11 kcal/mol; ΔE -10 kcal/mol

CC(=O)C[CH2:1][C:2](C)([O-])[OH:3]>>CC(=O)C[CH3:1].C[C:2](=O)[O-:3]
broken C1–C2, O3–H4; formed C1–H4
barrier 38 kcal/mol; ΔE -24 kcal/mol

CC(=O)C[CH2:1]C(C)(O)[O-:2]>>CC(=O)C[CH-:1]C(C)(O)[OH:2]
broken C1–H3; formed O2–H3
barrier 47 kcal/mol; ΔE 31 kcal/mol

CC(=O)CCC(O)([O-:1])[CH3:2]>>CC(=O)CCC(O)([OH:1])[CH2-:2]
broken C2–H3; formed O1–H3
barrier 49 kcal/mol; ΔE 34 kcal/mol

C[C:2]([O-])(O)[CH2:1][CH2:3][C:4](C)=O>>C[C-:4]=O.C[C:2](=O)O.[CH2:1]=[CH2:3]
broken C1–C2, C3–C4
barrier 68 kcal/mol; ΔE 54 kcal/mol


CS[CH:1](/C(CO)=C(/C)C#[N:3])[SiH3:2]>>CS/[CH:1]=C(\CO)C(C)=C=[N:3][SiH3:2]
broken C1–Si2; formed Si2–N3
barrier 47 kcal/mol; ΔE 9 kcal/mol

CSC([SiH3])/[C:1](C[OH:2])=[C:3](/C)C#N>>CS[C@@H]([SiH3])[C@:1]1([C@@H:3](C)C#N)C[O:2]1
broken O2–H4; formed C1–O2, C3–H4
barrier 70 kcal/mol; ΔE 13 kcal/mol